Calculated reactions (electronic energies, gas phase; ±0.6 kcal/mol)

CC=[C:2]=C(C)C(CC)=[CH2:1] → C/C=[C:2]1\C(C)=C(CC)[CH2:1]1 (ring closure (ring of 4)): formed C1-C2; activation energy 38 kcal/mol

C=[C:1]([CH2:2]C)[C:3](C)=C=[CH:4]C → C=[C:1]=[CH:2]C.C[C:3]#C[CH2:4]C (fragmentation): broken C1-C3, C2-H5; formed C4-H5; activation energy 73 kcal/mol

C=C(CC)C(C)=[C:1]=C[CH3:2] → C=C(CC)/C(C)=[CH:1]\C=[CH2:2] ([1,3] hydrogen shift): broken C2-H3; formed C1-H3; activation energy 74 kcal/mol

* * *

[SiH3]C[C@:2]1([OH:1])[C@@H](Cl)CN[S:3]1 → [SiH3]C[C:2](C(Cl)CN[SH:3])=[O:1] (rearrangement): broken O1-H4, C2-S3; formed S3-H4; activation energy 44 kcal/mol

Cl[C@H]1CNS[C@:2]1([OH:1])[CH2:3][SiH3:4] → ClC1CNS[C:2]1=[CH2:3].[OH:1][SiH3:4] (fragmentation): broken O1-C2, C3-Si4; formed O1-Si4; activation energy 46 kcal/mol

O[C@]1(C[SiH3])SN[CH2:1][C@@H:2]1[Cl:3] → OC1(C[SiH3])SN[CH:1]=[CH:2]1.[ClH:3] (loss of hydrogen chloride): broken C1-H4, C2-Cl3; formed Cl3-H4; activation energy 57 kcal/mol

O[C@]1(C[SiH3])SN[CH2:1][C@@H:2]1[Cl:3] → O[C@]1(C[SiH3])SN[C@H:1]([Cl:3])[CH2:2]1 (rearrangement): broken C1-H4, C2-Cl3; formed C1-Cl3, C2-H4; activation energy 60 kcal/mol

[SiH3]C[C@@:2]1([OH:1])SNC[C@@H:3]1Cl → [SiH3]C[C:2](SNC[CH2:3]Cl)=[O:1] (rearrangement): broken O1-H4, C2-C3; formed C3-H4; activation energy 75 kcal/mol

O[C@]1(C[SiH3])S[NH:1][CH2:2][C@@H:3]1Cl → OC(C[SiH3])(S[N:1]=[CH2:2])[CH2:3]Cl (rearrangement): broken N1-H4, C2-C3; formed C3-H4; activation energy 110 kcal/mol